Calculated relative energies of isomers, kcal/mol (gas phase, no zero-point energy; best shapes found)

C=CC1C=C(C)CNC1  0.0
CC1=CNC[C@H]2[C@@H](C)[C@@H]12  2.0 ± 0.6
C=C/C=C\C(C)CN=C  14.6 ± 0.6
C=CC/C=C(/C)CN=C  18.4 ± 0.6

C[C@H]1CO[C@H]1C(N)=O  0.0
CC1COCC(=N)O1  6.9 ± 0.6
CC1COC=C(N)O1  14.0 ± 0.6
C=CCO/C=C(/N)O  29.3 ± 0.6

S=C=CC1=NC(=S)N[SiH2]1  0.0
[SiH3]NC(=S)N=C=C=C=S  22.4 ± 0.8
[SiH3]NC1=NC(=C=C=S)S1  34.1 ± 0.8
[SiH3]/N=C(/S)N=C=C=C=S  37.3 ± 0.8
N#CC(=C=S)S[C]N[SiH3]  47.9 ± 0.8

C=C=NC=C  0.0
C=C1CC1=N  18.8 ± 0.3
C=C1NC1=C  22.4 ± 0.3
C=C=[NH+][C-]=C  59.7 ± 0.4
C1CC2=C1N2  85.3 ± 0.4